Easiest reactions found, calculated (gas phase, electronic energies; products apart; closed-shell steps only)

From C[C@@]1(CN)C[C@]1(O)CCl

| product | reaction energy (kJ/mol) | barrier (kJ/mol) |
|---|---|---|
| CC(CN)C/C(O)=C/Cl | -41 ± 3 | 299 ± 9 |
| CC(C)(CN)C(=O)CCl | -71 ± 3 | 306 ± 3 |
| CC(CN)CC(=O)CCl | -75 ± 3 | 315 ± 3 |
| C=C(CN)C(C)(O)CCl | -32 ± 3 | 317 ± 3 |
| CC1(CN)C/C1=C/Cl.O | 102 ± 3 | 330 ± 3 |
| C/C(CN)=C(\CO)CCl | -6 ± 3 | 341 ± 9 |


From C=C(N)C(O)(S)Cl

| product | reaction energy (kJ/mol) | barrier (kJ/mol) |
|---|---|---|
| C=C(N)C(=O)S.Cl | -17 ± 2 | 79 ± 2 |
| C=C(N)C(O)=S.Cl | -9 ± 2 | 88 ± 2 |
| CC(=N)C(=O)S.Cl | -24 ± 2 | 141 ± 2 |
| CC(N)(Cl)C(=O)S | -82 ± 2 | 142 ± 2 |
| C=C(N)C(=S)Cl.O | 28 ± 2 | 172 ± 2 |
| C=C(N)C(=O)Cl.S | -1 ± 2 | 181 ± 2 |
| C=C(N)C(O)SCl | 19 ± 2 | 211 ± 2 |


From C=C(N)C/C=N/C

| product | reaction energy (kJ/mol) | barrier (kJ/mol) |
|---|---|---|
| CNC1CC(=N)C1 | 42 ± 2 | 171 ± 2 |
| C=C1CC(NC)N1 | 55 ± 2 | 206 ± 2 |
| C=N[C@@H]1C[C@@]1(C)N | 52 ± 2 | 240 ± 2 |
| C=C(N)/C=C/NC | 3 ± 2 | 269 ± 2 |
| C/N=C/CC(C)=N | -11 ± 2 | 278 ± 2 |


From C/N=C(\BN)C=O

| product | reaction energy (kJ/mol) | barrier (kJ/mol) |
|---|---|---|
| CN=C=COBN | -6 ± 2 | 156 ± 2 |
| C[N+]#CC(O)[BH-]=N | 240 ± 2 | 265 ± 2 |
| C/N=C1/COB1N | -72 ± 2 | 306 ± 2 |
| C=[N+]1/C(=[BH-]/N)C1O | 202 ± 2 | 355 ± 3 |
| C=[N+]1/C(=[BH-]\N)C1O | 203 ± 2 | 360 ± 2 |


From C[SiH2]C#CCN

| product | reaction energy (kJ/mol) | barrier (kJ/mol) |
|---|---|---|
| C#C[SiH2]C.C=N | 106 ± 2 | 320 ± 2 |
| C.NC=C=C=[SiH2] | 210 ± 2 | 370 ± 2 |
| C[SiH2]/C=C1\CN1 | 58 ± 2 | 385 ± 2 |
| C#CCN.C=[SiH2] | 264 ± 2 | 408 ± 2 |
| C[SiH2]C1=CNC1 | 28 ± 2 | 468 ± 2 |


From CCSC(=C=O)C(=O)Br

| product | reaction energy (kJ/mol) | barrier (kJ/mol) |
|---|---|---|
| C=C.O=CC(=S)C(=O)Br | 170 ± 3 | 263 ± 3 |
| CC=S.O=C=C=C(O)Br | 215 ± 3 | 269 ± 3 |
| O=C1CCS/C1=C(/O)Br | -36 ± 3 | 322 ± 3 |


From C=CC1CNCC=C1NN

| product | reaction energy (kJ/mol) | barrier (kJ/mol) |
|---|---|---|
| CCC1CNC=C/C1=N\N | -92 ± 3 | 245 ± 3 |
| C=CC1CNCC/C1=N/N | -35 ± 3 | 256 ± 3 |
| C=C/C=C(/CCN=C)NN | 59 ± 3 | 337 ± 9 |
| NNC1=CCN2CCC1C2 | -43 ± 3 | 465 ± 3 |


From [BH3-]/[N+](C)=C/[SiH3]

| product | reaction energy (kJ/mol) | barrier (kJ/mol) |
|---|---|---|
| BN(C)C[SiH3] | -123 ± 2 | 124 ± 2 |
| C[NH+]1[BH2-]C1[SiH3] | -38 ± 2 | 234 ± 2 |
| B/[N+]([CH2-])=C/[SiH3].[H][H] | 196 ± 2 | 253 ± 2 |
| [BH3-][N+](=C)C=[SiH2].[H][H] | 211 ± 2 | 280 ± 2 |
| B/N=C\[SiH3].C | -39 ± 2 | 354 ± 2 |
| [BH3-][NH+](C)C=[SiH2] | 103 ± 1 | 371 ± 3 |